Calculated relative energies of isomers, kcal/mol (gas phase, no zero-point energy; best shapes found; ±0.5 kcal/mol)

| isomer | energy |
|---|---|
| COC/C(C)=C/C(C)(F)C=O | 0.0 |
| COC/C(C)=C\C(C)(F)C=O | 0.5 |
| COCC(C)=C=C(C)C(O)F | 11.3 |
| COC/C(C)=C\[C@@]1(C)O[C@H]1F | 14.7 |

| isomer | energy |
|---|---|
| CNC(C)C(=N)C=N | 0.0 |
| C=NC(=N)C(C)NC | 4.1 |
| CNC(C)C1(C)N=N1 | 27.7 |
| CN[C@@H](C)[C@@]12CN1N2 | 55.5 |
| CNC(C)C1=[NH+][N-]C1 | 60.8 |

| isomer | energy |
|---|---|
| N[SiH]1NCOCO1 | 0.0 |
| N=COCO[SiH2]N | 26.8 |
| C1NN[SiH2]OCO1 | 52.8 |
| C=NN[SiH2]OCO | 56.9 |
| O=COCNN[SiH3] | 79.6 |
| N=NCOCO[SiH3] | 94.1 |

| isomer | energy |
|---|---|
| C1=C2CCCSB12 | 0.0 |
| C=C1CCC2SB12 | 1.0 |
| C=CSB1CC1=C | 20.1 |